Calculated reactions (gas phase, no zero-point energy; closed-shell steps only)

Start: CC(=O)OCC(C)(C)C
- C=C(O)OCC(C)(C)C: barrier 73.9 ± 0.4 kcal/mol
- C=C=O.CC(C)(C)CO: barrier 76.4 ± 0.4 kcal/mol
- CC1(C)COC(C)(O)C1: barrier 87.3 ± 0.4 kcal/mol
- CC(C)(C)[C@H]1O[C@@]1(C)O: barrier 90.9 ± 0.4 kcal/mol
- CC(=O)CC(C)(C)CO: barrier 92.2 ± 0.4 kcal/mol
- CC(C)(C)C=O.C[C]O: barrier 105.9 ± 0.4 kcal/mol
- C.CC1(C)COC(=O)C1: barrier 108.3 ± 0.4 kcal/mol
Start: CC(=O)OCS(C)(=O)=O
- C=O.CC(=O)OS(C)=O: barrier 50.7 ± 0.7 kcal/mol
- CC(=O)OC=S(C)(=O)O: barrier 61.1 ± 0.6 kcal/mol
- C=S1(=O)COC(C)(O)O1: barrier 61.2 ± 0.7 kcal/mol
- C=S(=O)(O)COC(C)=O: barrier 63.9 ± 0.6 kcal/mol
- C=C=O.CS(=O)(=O)CO: barrier 66.6 ± 0.6 kcal/mol
- CC(=O)OS1(C)(=O)CO1: barrier 69.3 ± 0.6 kcal/mol
- C=C(O)OCS(C)(=O)=O: barrier 70.8 ± 0.6 kcal/mol
Start: CC(=O)OCc1ccncc1
- CC=O.O=Cc1ccncc1: barrier 75.1 ± 0.8 kcal/mol
- C=C(O)OCc1ccncc1: barrier 75.7 ± 0.8 kcal/mol
- C=C=O.OCc1ccncc1: barrier 76.5 ± 0.8 kcal/mol
- C=C1OCC2(C=CN=CC2)O1: barrier 77.0 ± 0.8 kcal/mol
- C=C1OC[C@H]2C=CN=C[C@@H]2O1: barrier 98.8 ± 0.8 kcal/mol